Calculated reactions, lowest barriers found (gas phase, electronic energies; products apart; closed-shell steps only)

reactant: C=CCSC(=N)C(CC)OC
product: C=CCNC(=S)C(CC)OC
reaction energy: -7.1 ± 0.8 kcal/mol
barrier: 36.3 ± 0.8 kcal/mol

reactant: C=CCSC(=N)C(CC)OC
product: C=CCS/C(N)=C(/CC)OC
reaction energy: 10.5 ± 0.8 kcal/mol
barrier: 70.4 ± 0.8 kcal/mol

reactant: C=CCSC(=N)C(CC)OC
product: CC[C@@H](OC)C1=N[C@H](C)CS1
reaction energy: -19.4 ± 0.8 kcal/mol
barrier: 72.8 ± 0.8 kcal/mol

reactant: C=CCSC(=N)C(CC)OC
product: C=CCS.CCC(=C=N)OC
reaction energy: 41.6 ± 0.8 kcal/mol
barrier: 82.7 ± 0.8 kcal/mol

reactant: NC(=O)C1=NNCC1
product: N=C(O)C1=NNCC1
reaction energy: 13.7 ± 0.6 kcal/mol
barrier: 48.0 ± 0.6 kcal/mol

reactant: NC(=O)C1=NNCC1
product: NC(=O)C1=CC[NH2+][N-]1
reaction energy: 39.9 ± 0.6 kcal/mol
barrier: 61.0 ± 0.6 kcal/mol

reactant: NC(=O)C1=NNCC1
product: N/C(O)=C1/CCN=N1
reaction energy: 22.9 ± 0.6 kcal/mol
barrier: 90.4 ± 0.6 kcal/mol

reactant: NCSC1CN1
product: C=N.SC1CN1
reaction energy: 23.7 ± 0.4 kcal/mol
barrier: 50.1 ± 0.4 kcal/mol

reactant: NCSC1CN1
product: N=CCSCN
reaction energy: -16.8 ± 0.4 kcal/mol
barrier: 58.7 ± 2.0 kcal/mol

reactant: NCSC1CN1
product: C/N=C/SCN
reaction energy: -13.2 ± 0.4 kcal/mol
barrier: 66.6 ± 0.4 kcal/mol

reactant: NCSC1CN1
product: C1=NC1.NCS
reaction energy: 30.9 ± 0.4 kcal/mol
barrier: 69.1 ± 0.4 kcal/mol

reactant: NCSC1CN1
product: NCSC1[CH-][NH2+]1
reaction energy: 51.3 ± 0.4 kcal/mol
barrier: 75.4 ± 0.4 kcal/mol